Calculated reactions, lowest barriers found (gas phase, no zero-point energy; reactants and products apart; ±3 kJ/mol)

From CC(=O)C(F)=C=C1CN1C
* C=NCC#CC(F)C(C)=O, barrier 180 kJ/mol   reaction energy -73 kJ/mol
* C[NH+]1CC12[C-]=C(F)C(=O)C2, barrier 333 kJ/mol   reaction energy 49 kJ/mol


From Br.CN(C)CN=C=N
* CN(C)C/N=C(/N)Br, barrier 28 kJ/mol   reaction energy -82 kJ/mol  (addition)
* CN(C)CBr.N=C=N, barrier 44 kJ/mol   reaction energy -29 kJ/mol


From COCN=C=N.c1ccoc1
* COCN1C(=N)[C@@H]2C=C[C@H]1O2, barrier 144 kJ/mol   reaction energy -9 kJ/mol  ([4+2] cycloaddition)
* COC/N=C1\N[C@@H]2C=C[C@H]1O2, barrier 146 kJ/mol   reaction energy -4 kJ/mol  ([4+2] cycloaddition)
* CO/C=N/C(=N)C1CC=CO1, barrier 177 kJ/mol   reaction energy -79 kJ/mol  (addition)
* CO/C=N\C(=N)C1C=COC1, barrier 178 kJ/mol   reaction energy -46 kJ/mol  (addition)
* COCN(C#N)C1C=CCO1, barrier 191 kJ/mol   reaction energy -35 kJ/mol  (addition)
* CO/C=N/C(=N)C1C=COC1, barrier 197 kJ/mol   reaction energy -72 kJ/mol  (addition)


From C=COC.NCC1=CC(=O)NC1=O
* COC(C)OC1=NC(=O)C=C1CN, barrier 145 kJ/mol   reaction energy -2 kJ/mol  (addition)
* CO[C@@H]1C[C@]2(CN)C=C(NC2=O)O1, barrier 248 kJ/mol   reaction energy 191 kJ/mol  ([4+2] cycloaddition)
* COCCOC1=C=C(CN)C(=O)N1, barrier 350 kJ/mol   reaction energy 223 kJ/mol  (addition)


From OCC(NCF)OS
* OC/C=N/CF.OS, barrier 216 kJ/mol   reaction energy 69 kJ/mol
* FCNS.O=CCO, barrier 219 kJ/mol   reaction energy 24 kJ/mol
* C=NC(CO)OS.F, barrier 221 kJ/mol   reaction energy 70 kJ/mol  (loss of hydrogen fluoride)
* OC/C=N\CF.OS, barrier 230 kJ/mol   reaction energy 99 kJ/mol
* C=C(NCF)OS.O, barrier 334 kJ/mol   reaction energy 55 kJ/mol  (loss of water)


From CCNCC=O.NP1[C@@H]2C[C@@H]21
* CCNCC(=O)[C@@H]1C[C@@H]1PN, barrier 176 kJ/mol   reaction energy -142 kJ/mol